Lowest calculated barriers found (gas phase, electronic energies; products apart; closed-shell steps only)

CC(NN)C(N)=O
* CC(NN)C(=N)O, activation energy 203 ± 2 kJ/mol, ΔE = +56 ± 2 kJ/mol
* C/C(NN)=C(\N)O, activation energy 231 ± 2 kJ/mol, ΔE = +93 ± 2 kJ/mol
* CC(=N)C(N)=O.N, activation energy 273 ± 2 kJ/mol, ΔE = -63 ± 2 kJ/mol
* C[C@H]1NN[C@@]1(N)O, activation energy 274 ± 2 kJ/mol, ΔE = +113 ± 2 kJ/mol
* C/C(NN)=C(/N)O, activation energy 309 ± 2 kJ/mol, ΔE = +102 ± 2 kJ/mol
* CCNN.N=C=O, activation energy 430 ± 2 kJ/mol, ΔE = +82 ± 2 kJ/mol

C=C=C(C)[C@H]1[C@H]2BN12
* B=N/C=C\C(C)=C=C, activation energy 91 ± 2 kJ/mol, ΔE = -157 ± 2 kJ/mol

F[C@H]1C=NC[C@]1(Br)CCl
* Br.FC1C=NC/C1=C/Cl, activation energy 258 ± 3 kJ/mol, ΔE = +84 ± 3 kJ/mol
* Br.FC1C=NC=C1CCl, activation energy 258 ± 3 kJ/mol, ΔE = +86 ± 3 kJ/mol
* F[C@]1(Br)C=NC[C@H]1CCl, activation energy 282 ± 3 kJ/mol, ΔE = -9 ± 3 kJ/mol
* ClCC1(Br)C=CN=C1.F, activation energy 304 ± 3 kJ/mol, ΔE = +42 ± 3 kJ/mol
* F[C@H]1C=NCC[C@@]1(Cl)Br, activation energy 317 ± 3 kJ/mol, ΔE = +3 ± 3 kJ/mol
* F[C@H]1C=NC[C@@](Cl)(Br)C1, activation energy 340 ± 3 kJ/mol, ΔE = -7 ± 3 kJ/mol
* ClCC1(Br)C=C=NC1.F, activation energy 443 ± 9 kJ/mol, ΔE = +311 ± 9 kJ/mol